Computed reactions and their energies (gas phase, electronic energies; reactants and products apart; closed-shell steps only; ±0.6 kcal/mol)

product, reaction energy (kcal/mol)

Reactions of C=C(C#N)/C(C)=C(/Cl)OC
COC1(Cl)CC(C#N)=C1C	+1.0  (ring closure (ring of 4))
CC/C(C#N)=C(/C)C(=O)Cl	-28.4  ([1,5] shift of a group)
C=C(C#N)C(C)(C)C(=O)Cl	-25.8  ([1,3] shift of a group)
Reactions of CC1=C(C=S)O1.NSC=S
CC1(S/C=[S+]/N)O/C1=C\[S-]	-8.2  (addition)
Reactions of C=C(C)C1=C(N)OC=CS1
CC(C)=C1SC=COC1=N	-7.8  ([1,5] hydrogen shift)
C#C.C=C(C)C(=S)C(N)=O	+25.0  (retro-[4+2] cycloaddition)
C=C(C)C(=C=N)S/C=C\O	+16.0
CC1=C=C(N)OC(C=S)C1	+32.2  ([3,3] sigmatropic shift)
Reactions of CC12CC=C1OC=CN2
C=CC1=C(C)NC=CO1	-12.8  (ring opening)
CC12CCC1=[O+][CH-]C=N2	+24.1  (hydrogen shift)
C/C=C1/OC=CN=C1C	-18.5
Reactions of C=C1SC(F)=C(F)N1CF
C=C=[N+](CF)/C(F)=C(/F)[S-]	+47.8  (ring opening)
C=[C-]/[S+]=C(F)\C(F)=N\CF	+50.8  (ring opening)
C=C=[N+](CF)/C(F)=C(\F)[S-]	+49.4  (ring opening)
C=C1[N-]C(F)(CF)C(F)=[S+]1	+21.4  ([1,2] shift of a group)
C=N/C(F)=C(/F)SC(=C)F	+11.8
C#CN(CF)C(F)C(F)=S	+23.9
Reactions of C[C@@](F)([SiH3])[C@](C)(N)CO
CC(=[SiH2])C(C)(N)CO.F	+29.0  (loss of hydrogen fluoride)
C=C(CO)C(C)(F)[SiH3].N	+18.3  (loss of ammonia)
C[C@@](F)([SiH3])[C@](C)([NH3+])[CH-]O	+69.0  ([1,3] hydrogen shift)
C[C@@]1(N)C[C@@]1(C)F.O[SiH3]	-6.6
CC(C)(N)C(C)(F)[SiH2]O	-43.6
C=O.C[C@H](N)[C@](C)(F)[SiH3]	+19.4  (loss of formaldehyde)
Reactions of C#CC(CC)CN
C=C=CCC.C=N	+22.5
C=C.C=C=CCN	+26.8  (loss of ethylene)
C#CC(=C)CC.N	+12.4  (loss of ammonia)
CCC=C=CCN	-0.4  ([1,3] shift of a group)
C=C1[C@@H](N)[C@@H]1CC	+5.5
C=C1NCC1CC	-8.1
C#CCCC.C=N	+23.0
Reactions of CC(N)(O)C1=CON1
CC(N)(O)C(=N)C=O	-62.0  (ring opening)
CC(=O)C1=CON1.N	+4.4  (loss of ammonia)
CC(=N)C1=CON1.O	+8.3  (loss of water)
C[C@@](N)(O)[C@@H]1[C]ON1	+35.6  ([1,2] hydrogen shift)
Reactions of C=C1C(=O)CC(N)ON1CS
CC1=[N+](C[S-])OC(N)CC1=O	+16.5  ([1,5] hydrogen shift)
N[C@@H]1CC(=O)[C@H]2CSCN2O1	-14.4
NC/C(=N\CS)C(=O)CC=O	-23.6
C/C(=N\CS)C(=O)CC(N)=O	-51.6
C=C(/N=C/S)C(=O)CC(N)O	-29.0
C=C(C(=O)CC=N)N(O)CS	+15.4
Reactions of C=CC#C/C=N\OCO
C=CC#C/C=[NH+]\[O-].C=O	+27.3  (loss of formaldehyde)
C=CC#C/C=N\O.C=O	+18.0  (loss of formaldehyde)
C=CC#CCN=O.C=O	+36.5  (loss of formaldehyde)
C=CC1=C=CNO1.C=O	+34.5  (loss of formaldehyde)
Reactions of C=C=C(Br)C(=C)OCC
C=C1CC(OCC)=C1Br	-9.7  (ring closure (ring of 4))
C=C.C=C=C(Br)C(C)=O	+6.7  (loss of ethylene)
C#C/C(Br)=C(\C)OCC	+0.8  ([1,5] hydrogen shift)
Reactions of CN(C)C1C=NCC1
C1=CN=CC1.CNC	+16.7  (loss of dimethylamine)
CN(C)C1C=[NH+][CH-]C1	+36.5  ([1,2] hydrogen shift)
CN(C)C1[C]NCC1	+32.5  ([1,2] hydrogen shift)